O=C=CCB(O)O with 6 partners: lowest computed barriers found (gas phase, electronic energies; relative to separate molecules; machine-learned potential, ±3 kJ/mol)

| partner | products | barrier (kJ/mol) | reaction energy (kJ/mol) |
|---|---|---|---|
| hydroxyborane | O=CC(BO)CB(O)O | 71 | -146 |
| pyrrole | OB(O)C/C=C1\O[C@@H]2C=C[C@H]1N2 | 76 | 25 |
| isoprene | C=C[C@@]1(C)CC(=O)[C@@H]1CB(O)O | 93 | -117 |
| hydrogen fluoride | O=C(F)CCB(O)O | 146 | -129 |
| 1,3-butadiene | C=CC(C)C(=O)/C=C/B(O)O | 163 | -105 |
| acetic acid | C=C(O)OC(=O)CCB(O)O | 191 | -14 |